[1,5] hydrogen shift, calculated barrier and reaction energy (gas phase, no zero-point energy; closed-shell steps only)

(barrier, reaction energy; kcal/mol)
O=CC(S)=C=CS → O/C=C(/S)C#CS: 45 ± 1, 7 ± 1
CP1CC1/N=C(F)/N=C\S → CP1CC1N/C(F)=N\C=S: 2 ± 1, -8 ± 1
C[C@@H]1CNC[C@@H](C)P(S)N1C → C[C@@H]1C[NH2+]C[C@@H](C)P([S-])N1C: 8 ± 1, 8 ± 1
CC#CC(=O)/N=C(/C)O → CC#C/C(O)=N/C(C)=O: 3 ± 1, 0 ± 1
C=C(F)/C(BC)=C\C → C=C/C(BC)=C(\C)F: 38 ± 1, -1 ± 1
C=C(C)C1C=NN=C1OC → C=C(C)C1=C(OC)N=NC1: 34 ± 1, 6 ± 1
NCC1=C(/C=C/O)NC1 → N/C=C1/CN/C1=C/CO: 46 ± 1, -6 ± 1
C=C(C(=S)OC)N(C)C → C=[O+]/C([S-])=C(/C)N(C)C: 74 ± 2, 37 ± 2
C#C/C(CF)=C(\S)CCS → C=C=C(CF)C(=S)CCS: 31 ± 1, -4 ± 1
CO/C(C=O)=C(/C)C(C)=N → C=C(C(C)=N)/C(=C\O)OC: 36 ± 1, 5 ± 1
C#C/C(=C/C)CS → C=C=C(C=C)CS: 80 ± 1, 0 ± 1
C/C=C(\C)N1CC=C1NC → CC/C(C)=[N+]1/CC=C1[N-]C: 38 ± 1, 17 ± 1
C=C1CC=CN=C1C → C=C1C=CC=NC1C: 49 ± 1, 1 ± 1
O=C=C=C(O)N=C=O → O=C=NC(=O)C#CO: 51 ± 1, 14 ± 1
CC1=C2C(=CC2Cl)CC1 → C=C1CCC2=C1C(Cl)C2: 72 ± 1, -5 ± 1
C/C(C=O)=N/C=C=N → C/C(=C/O)N=C=C=N: 32 ± 1, 17 ± 1
C=C(/N=C\C)C(C)=C(C)C → C=C/N=C(\C)C(C)=C(C)C: 39 ± 1, -1 ± 1
C/C(=N\C=S)C1(N)CO1 → C=C(/N=C\S)C1(N)CO1: 29 ± 1, 5 ± 1